Computed reactions and their energies (gas phase, no zero-point energy; products apart; closed-shell steps only; ±3 kJ/mol)

Reactions of O=[N+]([O-])c1ccc(CO)cc1

| product | reaction energy (kJ/mol) | kind |
|---|---|---|
| O=NOc1ccc(CO)cc1 | 8 | [1,2] shift of a group |
| [O-][N+]1=C2C=CC(CO)=CC2O1 | 233 | ring closure (ring of 4) |
| O=[N+]1C2=CC=C(CO)[C@@H]([O-])[C@H]21 | 532 |  |

Reactions of CS(=O)(=O)c1ccc(N=[N+]=[N-])cc1

| product | reaction energy (kJ/mol) | kind |
|---|---|---|
| CS(=O)(=O)C1=CC2N=NN=C2C=C1 | 112 | ring closure (ring of 5) |

Reactions of [N-]=[N+]=NC(=O)c1ccc(C=O)cc1

| product | reaction energy (kJ/mol) | kind |
|---|---|---|
| N#N.O=C=Nc1ccc(C=O)cc1 | -220 | loss of nitrogen |

Reactions of C#CCc1ccc(CC#C)cc1

| product | reaction energy (kJ/mol) | kind |
|---|---|---|
| C#CCC1=CC2C=CC=C2C=C1 | -18 |  |

Reactions of O=C(O)c1ccc(CCO)cc1

| product | reaction energy (kJ/mol) | kind |
|---|---|---|
| C=O.Cc1ccc(C(=O)O)cc1 | 76 | loss of formaldehyde |

Reactions of CS(=O)(=O)c1ccc(F)cc1

| product | reaction energy (kJ/mol) | kind |
|---|---|---|
| C=S(=O)(O)c1ccc(F)cc1 | 202 | [1,3] hydrogen shift |